Loss of fluoromethane: 7 computed examples (electronic energies, gas phase; products apart; closed-shell steps only; ±0.6 kcal/mol)

barrier, reaction energy in kcal/mol
OC1(CF)C=CCN1 → CF.Oc1ccc[nH]1: 68, 5
OC1(CF)C=CCN1 → CF.O=C1C=CCN1: 74, -3
Cc1ccc(COC[O+](C)[B-](F)(F)F)cc1 → CF.Cc1ccc(COCOB(F)F)cc1: 74, 22
CC(CCN)NF → CF.N=CCCN: 83, -22
C=CC(F)N(C)[SiH3] → C=C/C=N/[SiH3].CF: 89, 19
CC(C)N(C)C(O)F → CC(C)/N=C/O.CF: 91, 14
CC(C)(CF)NCCO → CC(C)=NCCO.CF: 99, 18